[1,2] hydrogen shift, calculated (gas phase, no zero-point energy; closed-shell steps only; from a machine-learned potential)

reaction energy, barrier in kcal/mol
CC(C)C=[OH+]>>C[C+](C)CO  11.9 ± 0.2  15.3 ± 0.2
O=CC=[OH+]>>[O+]#CCO  -12.9 ± 0.2  31.3 ± 0.2
C=C1CCOC(C)/C1=N\S>>C=C1CCOC(C)/C1=[NH+]\[S-]  1.5 ± 0.7  47.7 ± 0.7
C/N=N\C(=O)C(=O)C=N>>C=[NH+]/N=C(\[O-])C(=O)C=N  -11.3 ± 0.6  54.4 ± 0.6
CC(C)(C)N1C=NOC1>>CC(C)(C)N1[C]NOC1  23.7 ± 0.6  59.5 ± 0.6
COC1=C(O)C(C)S1>>COC1=[S+][C@@H](C)[C@H]1[O-]  29.4 ± 0.6  59.7 ± 0.6
C=CC1=CNCC1>>C=CC1[C]NCC1  33.6 ± 0.5  63.7 ± 0.5
CC1(C)COC2(C)CN2C1>>CC1(C)COC2(C)[CH-][NH+]2C1  43.5 ± 0.7  66.2 ± 0.7
C#C/C(=N\C)[C@@H]1C[C@H]1C>>C#C[C-]([NH+]=C)[C@@H]1C[C@H]1C  26.1 ± 0.7  69.8 ± 0.7
CCc1c[nH]cn1>>CCc1c[nH][c-][nH+]1  26.4 ± 0.5  71.9 ± 0.5
C/N=C1\C=NSC1C>>C/N=C1\[C]NSC1C  35.5 ± 0.6  76.3 ± 0.6
O=C1C=COC1>>O=C1C[C]OC1  51.1 ± 0.3  76.8 ± 0.2